[R]CO with 1,3-butadiene (addition): computed barriers against R (electronic energies, gas phase; relative to separate molecules; lowest routes found; machine-learned potential)

R = methyl: C=CC=C.CCO → C=CC(C)OCC

| R | barrier (kJ/mol) | reaction energy (kJ/mol) |
|---|---|---|
| fluoro | 191 ± 2 | -75 ± 2 |
| trimethylsilyl | 211 ± 3 | -68 ± 3 |
| ethyl | 219 ± 1 | -65 ± 1 |
| propynyl | 220 ± 2 | -65 ± 2 |
| carboxymethyl | 222 ± 2 | -55 ± 2 |
| amino | 223 ± 2 | -54 ± 2 |
| methyl | 224 ± 1 | -65 ± 1 |